[R]C(O)CC=O: calculated barriers for 5 substituents R (gas phase, electronic energies; closed-shell steps only; lowest routes found)

R = methyl: CC(O)CC=O → CC(O)/C=C\O

| R | barrier (kcal/mol) | reaction energy (kcal/mol) |
|---|---|---|
| chloromethyl | 56.9 ± 0.5 | +6.5 ± 0.5 |
| H | 55.9 ± 0.2 | +7.5 ± 0.2 |
| methyl | 54.8 ± 0.2 | +7.6 ± 0.2 |
| cyanomethyl | 57.5 ± 0.6 | +6.8 ± 0.6 |
| cyano | 58.7 ± 0.5 | +7.9 ± 0.5 |